Loss of ammonia, calculated (electronic energies, gas phase; products apart; closed-shell steps only; from a machine-learned potential, ±2 kJ/mol)

(barrier, reaction energy; kJ/mol)
N=C(N)CS>>N.N=C1CS1  257  132
CC(C)(C)CC(=N)N>>CC(C)(C)CC#N.N  276  28
CC(N)(/C=C/F)CS>>CC(/C=C/F)=C\S.N  285  49
COCCC(=N)N>>COCCC#N.N  280  42
CC1=CCC(N)=C[SiH]1C>>CC1=CCC#C[SiH]1C.N  306  205